Loss of hydrogen fluoride, calculated reaction energy and barrier (gas phase, no zero-point energy; products apart; closed-shell steps only; from a machine-learned potential)

reaction energy, barrier in kcal/mol
- ON[C@@H](F)C1=C(O)C[C@@H]1O → F.O=C1CC(O)/C1=C\NO: 2 ± 1, 21 ± 1
- CC(=O)N(C)C(N)F → CC(=O)N(C)C=N.F: 15 ± 1, 30 ± 1
- C[C@@H]1[C@@H](Br)N(SN)N[C@@H]1F → C[C@H]1C=NN(SN)[C@@H]1Br.F: 0 ± 1, 40 ± 1
- O=C1COCNC1F → F.O=C1C=NCOC1: 9 ± 1, 45 ± 1
- CN1[C@@H](Cl)[C@]1(F)S → CN1C(=S)C1Cl.F: 7 ± 1, 45 ± 1
- C=C(OC)C(C)(C)C(=N)F → C=C(OC)C(C)(C)C#N.F: 3 ± 1, 49 ± 1
- CPC(C)CF → C=C(C)PC.F: 11 ± 1, 61 ± 1
- C=C(CO)CC(C)(C)SF → CC1(C)CC(CO)=CS1.F: -22 ± 1, 62 ± 2
- CCO/C(C)=N\CPF → CCO/C(C)=N\C=P.F: 31 ± 1, 63 ± 1
- CNCC(F)/C=N/Br → CN/C=C/C=N/Br.F: -2 ± 1, 63 ± 1
- C[C@@H]1CC(C)(C)[C@]1(F)Cl → CC1=C(Cl)C(C)(C)C1.F: 17 ± 1, 65 ± 1
- CCCP(F)C(=O)CC → CC/C=P/C(=O)CC.F: 37 ± 1, 67 ± 1
- NCC(F)=C=C1CCOC1=S → F.NCC#CC1=CCOC1=S: 5 ± 1, 71 ± 1
- CO/C=C/C=C\C=C\C(F)F → CO/C=C/C=C\C=C=CF.F: 37 ± 1, 82 ± 1
- C/C=C/C[SiH2]C(F)CO → F.[CH2-]/[O+]=C/[SiH2]C/C=C/C: 65 ± 1, 107 ± 2